Calculated reactions, lowest barriers found (gas phase, electronic energies; reactants and products apart; closed-shell steps only; from a machine-learned potential)

Reactions of [BH3-]OC(C)=[NH2+]
* BOC(C)N, barrier 86 ± 1 kJ/mol; ΔE -62 ± 2 kJ/mol  ([1,3] hydrogen shift)
* BOC(C)=N.[H][H], barrier 174 ± 2 kJ/mol; ΔE 55 ± 2 kJ/mol  (loss of hydrogen)
* [BH3-][OH+]C(C)=N, barrier 223 ± 1 kJ/mol; ΔE 103 ± 1 kJ/mol  ([1,3] hydrogen shift)

Reactions of C=CC(=C)C.COC(=O)OC
* COC1(OC)CC(C)=CCO1, barrier 202 ± 2 kJ/mol; ΔE -10 ± 2 kJ/mol  ([4+2] cycloaddition)
* C=CC(=C)CC(O)(OC)OC, barrier 209 ± 2 kJ/mol; ΔE 36 ± 2 kJ/mol  (addition)
* COC(=O)OCCC=C(C)C, barrier 237 ± 9 kJ/mol; ΔE -101 ± 2 kJ/mol  (addition)
* C=C/C(C)=C/C.COC(=O)O, barrier 325 ± 2 kJ/mol; ΔE -48 ± 2 kJ/mol
* C=C=C(C)COC(OC)OC, barrier 346 ± 2 kJ/mol; ΔE 145 ± 2 kJ/mol  (addition)

Reactions of C=C[C@H](C[SiH](C)C)[C@@H](C)N
* C/C=C/C[SiH](C)C.C=CN, barrier 239 ± 3 kJ/mol; ΔE 75 ± 3 kJ/mol
* C=CC(C=C)C[SiH](C)C.N, barrier 297 ± 3 kJ/mol; ΔE 72 ± 3 kJ/mol  (loss of ammonia)
* C=CC(CC)C[Si](C)(C)N, barrier 349 ± 3 kJ/mol; ΔE -115 ± 3 kJ/mol
* C.C=CC(C=N)C[SiH](C)C, barrier 365 ± 9 kJ/mol; ΔE 68 ± 3 kJ/mol  (loss of methane)
* C[C@@H]1C[C@@H](N)[C@H]1C[SiH](C)C, barrier 418 ± 3 kJ/mol; ΔE 4 ± 3 kJ/mol

Reactions of B/C(C)=C(/C)S
* BC(C)C(C)=S, barrier 176 ± 2 kJ/mol; ΔE 12 ± 2 kJ/mol
* BC(C)=C=S.C, barrier 399 ± 2 kJ/mol; ΔE 53 ± 2 kJ/mol  (loss of methane)